Computed reactions and their energies (gas phase, electronic energies; products apart; machine-learned potential, ±3 kJ/mol)

**C=C(C)[C@]1(O)C[C@]1(Br)NCC**
1. Br.C=C(C)C(=O)C(=C)NCC; energy change -29 kJ/mol